Calculated relative energies of isomers, kcal/mol (gas phase, no zero-point energy; best shapes found; from a machine-learned potential)

| isomer | energy |
|---|---|
| CC1COC(=S)C1 | 0.0 |
| CC(C)=CC(=O)S | 0.9 ± 0.5 |
| CC/C=C\C(=O)S | 5.3 ± 0.5 |
| C[C@H]1C[C@@H]1C(=O)S | 7.8 ± 0.5 |
| C[C@H]1C[C@H]1C(=O)S | 9.0 ± 0.5 |
| CC1C=C(S)OC1 | 14.2 ± 0.5 |
| CC(C=C=S)CO | 26.8 ± 0.5 |

| isomer | energy |
|---|---|
| C=C(Cl)[C@]1(C)O[C@@H](C)CS1 | 0.0 |
| C=C(Cl)C1(C)OCCCS1 | 6.5 ± 0.7 |
| C=CCSC(C)(O)C(=C)Cl | 17.9 ± 0.7 |
| C=C(Cl)C(=C)OCCCS | 20.4 ± 0.7 |
| C/C(Cl)=C(/C)OCCC=S | 20.8 ± 0.7 |
| C=C(Cl)/C(C)=[O+]\CCC[S-] | 64.2 ± 2.1 |

| isomer | energy |
|---|---|
| O=C(P)C1=CCCNC1 | 0.0 |
| O=C1P[C@H]2CCNC[C@H]12 | 2.7 ± 0.6 |
| OC(=P)C1=CCCNC1 | 4.3 ± 0.6 |
| C1=C(C2OP2)CNCC1 | 8.7 ± 0.6 |
| C=NCC/C=C/C(=O)P | 17.7 ± 0.6 |

| isomer | energy |
|---|---|
| C[C@@H]1C[C@@H](O)[C@@](C)(O)S1 | 0.0 |
| CC(=O)[C@H](O)C[C@@H](C)S | 6.8 ± 0.6 |
| C/C(O)=C(\O)CC(C)S | 18.1 ± 0.6 |

| isomer | energy |
|---|---|
| C=C(CN)NP | 0.0 |
| C/C(CN)=N/P | 3.0 ± 0.4 |
| CC1(NP)CN1 | 15.5 ± 0.4 |
| C/C(CN)=[NH+]/[PH-] | 16.1 ± 0.4 |

| isomer | energy |
|---|---|
| CC1CC=NN1 | 0.0 |
| C=CC/C=N\N | 18.7 ± 0.4 |
| CC1CC=[NH+][N-]1 | 24.2 ± 0.4 |
| C=C[N-]/[NH+]=C/C | 37.1 ± 0.4 |
| CC1C[C]NN1 | 37.7 ± 0.4 |